Calculated relative energies of isomers, eV (gas phase, no zero-point energy; best shapes found)

O=C=C=C(F)S  0.00
O=C1S/C1=C/F  0.07 ± 0.02
O=C=C1SC1F  0.31 ± 0.02
O=C(F)C1=CS1  0.38 ± 0.02
O=C=C=CSF  0.63 ± 0.02

---

C/N=C1/CC=CC12CP2  0.00
C=N[C@]12C[C@@H]3PC[C@H]1[C@@H]32  0.63 ± 0.09
C/N=C1/CC2C=C1CP2  2.33 ± 0.09

---

O=C[C@H]1CC[C@H](F)C1  0.00
F[C@]12CC[C@H](CO1)C2  0.08 ± 0.02
OCC1C=C(F)CC1  0.50 ± 0.02
OCC1CC=C(F)C1  0.56 ± 0.02

---

C=C(C)/N=C\Cl  0.00
C=C(C)/N=C/Cl  0.04 ± 0.02
C=NC(=C)CCl  0.27 ± 0.02
C=NC1(Cl)CC1  0.54 ± 0.02
ClCN=C1CC1  1.02 ± 0.02
C=C1CN1CCl  1.28 ± 0.02

---

C=N/C=C(\C)S  0.00
C=NCC(C)=S  0.09 ± 0.02
C/N=C\C(C)=S  0.17 ± 0.02
CC1(S)C=NC1  0.34 ± 0.02
C[C@]12CN[C@H]1S2  0.38 ± 0.02

---

C=C(CCCC)C(=O)NC  0.00
C=C=C(NC)OCCCC  2.22 ± 0.03
CCCCOC1=C(C)N1C  3.76 ± 0.03